Easiest reactions found, calculated (gas phase, no zero-point energy; reactants and products apart; from a machine-learned potential)

# CN[C@@]1(N)SC(=O)[C@H](O)C1=N
1. CNC(=[NH2+])C(=N)C(O)C([O-])=S; ΔE = 18 ± 3 kJ/mol   barrier 91 ± 3 kJ/mol  (ring opening)
2. C/N=C(/N)C(=N)C(O)C(=O)S; ΔE = 25 ± 3 kJ/mol   barrier 131 ± 3 kJ/mol
3. CNC(N)(S)C(=N)C(O)=C=O; ΔE = 144 ± 3 kJ/mol   barrier 270 ± 3 kJ/mol
4. C/N=C1\SC(=O)C(O)C1=N.N; ΔE = 42 ± 3 kJ/mol   barrier 274 ± 3 kJ/mol  (loss of ammonia)
5. CNC(N)(S[C]O)C(=N)C=O; ΔE = 266 ± 3 kJ/mol   barrier 307 ± 3 kJ/mol

# CC1=CB1.CN1CC1[SiH3]
1. C#CC.CN1CBC1[SiH3]; ΔE = 39 ± 3 kJ/mol   barrier 134 ± 3 kJ/mol

# C=C(/N=C/S)NC
1. CNC1=NC(S)C1; ΔE = 3 ± 2 kJ/mol   barrier 130 ± 2 kJ/mol  (ring closure (ring of 4))
2. C=C(NC)NC=S; ΔE = -38 ± 2 kJ/mol   barrier 134 ± 2 kJ/mol  ([1,3] hydrogen shift)
3. C/N=C(C)\N=C\S; ΔE = -17 ± 2 kJ/mol   barrier 255 ± 2 kJ/mol  ([1,3] hydrogen shift)
4. [CH2-]/[NH+]=C(C)\N=C\S; ΔE = 105 ± 2 kJ/mol   barrier 322 ± 9 kJ/mol  ([1,4] hydrogen shift)

# N=C1CCC1(O)Br
1. Br.N=C1CCC1=O; ΔE = 47 ± 2 kJ/mol   barrier 140 ± 2 kJ/mol  (loss of hydrogen bromide)
2. Br.N=C1CC=C1O; ΔE = 83 ± 2 kJ/mol   barrier 195 ± 2 kJ/mol  (loss of hydrogen bromide)
3. CCC(=N)C(=O)Br; ΔE = -77 ± 2 kJ/mol   barrier 319 ± 2 kJ/mol
4. N=CCCC(=O)Br; ΔE = -76 ± 2 kJ/mol   barrier 323 ± 2 kJ/mol
5. NC1=CCC1(O)Br; ΔE = 16 ± 2 kJ/mol   barrier 359 ± 2 kJ/mol  ([1,3] hydrogen shift)